Isomers by computed energy, kJ/mol (gas phase, no zero-point energy; best shapes found; from a machine-learned potential, ±3 kJ/mol)

C=C1C/C(=C\C)C(C)(F)C1=O  0
C=C1C[C@@H]2[C@H](C)C[C@]2(F)C1=O  25
C=C(F)C(=O)C(=C)C/C=C\C  91

CCC(=N)/C(C)=C/S  0
C/C=C(N)/C(C)=C/S  9
CC1=C(N)[C@@H](C)[C@@H]1S  31